Isomers by computed energy, kJ/mol (gas phase, no zero-point energy; best shapes found; ±3 kJ/mol)

isomer,energy
O=NC(F)(Cl)/C(F)=C/C(=O)Cl,0
O=NC(F)(Cl)/C(F)=C\C(=O)Cl,7
FC1=CC(Cl)(O/N=C(\F)Cl)O1,76
O=N[C@@](F)(Cl)[C@]1(F)C=C(Cl)O1,110